Computed activation energies (electronic energies, gas phase)

Start: CCCSON(N=O)C1CN1

| product | barrier (kJ/mol) | kind |
|---|---|---|
| CCCSO/N=C/CNN=O | 160 ± 3 |  |
| CCCSN=O.O=NC1CN1 | 166 ± 9 |  |
| C1=NC1.CCCSO/N=[NH+]\[O-] | 216 ± 3 |  |
| CCCSON(CC=N)N=O | 260 ± 9 |  |

* * *

Start: C=CO/C(N)=C/C

| product | barrier (kJ/mol) | kind |
|---|---|---|
| CC=C=N.CC=O | 203 ± 2 | loss of acetaldehyde |
| C=CO.CC=C=N | 264 ± 2 |  |

* * *

Start: C/C(NN)=C(/O)CCl

| product | barrier (kJ/mol) | kind |
|---|---|---|
| C=C(O)/C(C)=N\N.Cl | 118 ± 2 | loss of hydrogen chloride |

* * *

Start: C=C1O[C@@]1(C)C[C@@H](C)O

| product | barrier (kJ/mol) | kind |
|---|---|---|
| C[C@@H](O)C[C@@]1(C)CC1=O | 131 ± 9 | [1,3] shift of a group |
| C=C(O)C(=C)CC(C)O | 216 ± 2 |  |
| C=C1OC1(C)/C=C/C.O | 295 ± 2 | loss of water |
| C#C[C@@](C)(O)C[C@@H](C)O | 323 ± 2 |  |